Calculated start, saddle point and product (electronic energies, gas phase; machine-learned potential, ±0.03 eV)

CC1=C(C)C(CN)CC1=O → C[C@@H]1C(=O)C[C@H]2CN[C@]21C

Reactant (Å):
C 2.1 -1.4 -1.2
C 1.1 -0.9 -0.2
C -0.2 -0.6 -0.4
C -1.0 -0.7 -1.7
C -0.9 -0.0 0.8
C -1.5 1.3 0.6
N -0.6 2.2 -0.0
C 0.2 -0.0 1.9
C 1.5 -0.6 1.2
O 2.6 -0.7 1.7
H 1.9 -2.4 -1.5
H 2.1 -0.8 -2.1
H 3.1 -1.4 -0.8
H -1.3 0.3 -2.0
H -0.4 -1.2 -2.5
H -1.9 -1.3 -1.5
H -1.7 -0.7 1.1
H -2.4 1.2 -0.0
H -1.9 1.7 1.6
H -1.0 3.2 -0.1
H 0.2 2.3 0.5
H 0.5 1.0 2.3
H 0.0 -0.6 2.8

Transition state (Å), 2.82 eV above it:
C 2.0 -0.7 -1.2
C 1.1 -0.2 -0.1
C -0.4 -0.0 -0.4
C -1.0 -0.7 -1.6
C -1.1 0.0 1.0
C -1.2 1.6 0.8
N -0.4 1.5 -0.5
C -0.1 -0.4 2.0
C 1.3 -0.6 1.3
O 2.3 -0.9 1.8
H 1.8 -1.7 -1.5
H 2.1 -0.0 -2.0
H 3.0 -0.7 -0.7
H -2.1 -0.4 -1.7
H -0.5 -0.5 -2.5
H -1.0 -1.8 -1.4
H -2.0 -0.5 1.0
H -2.3 1.9 0.6
H -0.8 2.2 1.6
H -0.8 2.1 -1.3
H 0.8 1.3 -0.2
H 0.0 0.3 2.8
H -0.3 -1.4 2.4

Product (Å), at 0.80 eV:
C 2.1 -0.7 -1.1
C 1.2 -0.0 -0.1
C -0.3 0.2 -0.4
C -0.9 -0.7 -1.6
C -1.1 0.1 0.9
C -1.4 1.6 0.8
N -0.7 1.6 -0.5
C -0.1 -0.3 2.0
C 1.2 -0.7 1.2
O 2.0 -1.5 1.6
H 1.7 -1.7 -1.4
H 2.1 -0.1 -2.1
H 3.1 -0.8 -0.8
H -1.9 -0.5 -1.6
H -0.4 -0.4 -2.5
H -0.7 -1.7 -1.4
H -2.0 -0.6 0.9
H -2.5 1.8 0.7
H -1.0 2.2 1.5
H -1.3 1.8 -1.3
H 1.6 1.0 0.1
H 0.2 0.5 2.7
H -0.4 -1.2 2.6

Changing bonds at start, saddle and product (Å; atoms numbered as listed): N7-H21 1.01, 1.25, 2.42; C2-H21 3.38, 1.54, 1.10; C3-N7 2.86, 1.57, 1.49


C=C(N)C/C(CC)=C(\C)O → C=C(N)CC(CC)C(C)=O ([1,3] hydrogen shift)

Reactant (Å):
C 0.5 1.0 -2.8
C 0.0 0.1 -2.0
N 0.2 -1.3 -2.2
C -0.8 0.5 -0.7
C -0.1 -0.1 0.5
C 1.2 0.6 0.9
C 0.9 1.8 1.8
C -0.7 -1.1 1.2
C -1.9 -1.9 0.9
O -0.1 -1.5 2.4
H 0.3 2.1 -2.7
H 1.0 0.8 -3.7
H 0.3 -1.8 -1.3
H 0.9 -1.5 -2.9
H -1.8 0.1 -0.9
H -0.8 1.6 -0.7
H 1.8 -0.1 1.4
H 1.7 0.9 0.0
H 1.8 2.3 2.1
H 0.4 1.5 2.8
H 0.2 2.5 1.3
H -2.6 -1.7 1.7
H -1.6 -2.9 0.9
H -2.3 -1.6 -0.0
H 0.7 -1.0 2.6

Transition state (Å), 2.72 eV above it:
C 0.9 0.8 -2.8
C 0.4 -0.1 -2.1
N 0.7 -1.5 -2.3
C -0.5 0.2 -0.9
C 0.1 -0.3 0.4
C 1.0 0.7 1.2
C 0.2 1.9 1.7
C -0.7 -1.2 1.3
C -2.1 -1.3 1.5
O 0.1 -2.0 1.9
H 0.7 1.9 -2.7
H 1.6 0.6 -3.7
H 0.8 -2.0 -1.4
H 1.4 -1.7 -2.9
H -1.4 -0.3 -1.1
H -0.7 1.2 -0.9
H 1.5 0.3 2.0
H 1.7 1.1 0.4
H 0.8 2.6 2.2
H -0.5 1.6 2.5
H -0.4 2.4 0.9
H -2.4 -0.9 2.4
H -2.4 -2.3 1.4
H -2.7 -0.7 0.7
H 0.9 -1.5 1.0

Product (Å), at -0.30 eV:
C 0.4 0.9 -2.6
C 0.3 -0.2 -1.9
N 1.0 -1.4 -2.3
C -0.6 -0.4 -0.8
C 0.2 -0.7 0.5
C 1.2 0.3 0.9
C 0.6 1.7 1.3
C -0.8 -1.0 1.7
C -2.2 -0.5 1.7
O -0.3 -1.6 2.7
H -0.2 1.8 -2.3
H 1.1 1.0 -3.4
H 1.3 -2.0 -1.6
H 1.8 -1.2 -3.0
H -1.3 -1.2 -1.0
H -1.2 0.5 -0.6
H 1.7 -0.0 1.8
H 1.9 0.4 0.1
H 1.4 2.4 1.5
H -0.1 1.6 2.1
H 0.0 2.1 0.4
H -2.6 -0.8 2.7
H -2.7 -1.0 0.9
H -2.2 0.5 1.5
H 0.7 -1.7 0.4

Changing bonds at start, saddle and product (Å; atoms numbered as listed): O10-H25 0.96, 1.27, 2.50; C5-H25 2.42, 1.51, 1.09


C1=C2[BH-](SC3=[NH+]CSN3)CC2=NN1 → B(Cc1cc[nH]n1)SC1=NCSN1

Reactant (Å):
B 0.2 -1.9 -0.6
C 0.7 -1.7 1.0
C -0.8 -1.2 1.1
N -1.7 -0.8 2.0
N -2.8 -0.6 1.2
C -2.5 -0.9 -0.1
C -1.2 -1.3 -0.2
H 0.3 -3.0 -1.1
H 0.9 -2.6 1.6
H 1.4 -0.9 1.3
H -3.6 -0.3 1.6
H -3.3 -0.8 -0.8
S 1.4 -0.9 -1.9
C 1.3 0.7 -1.3
N 0.4 1.2 -0.5
C 0.8 2.4 0.2
S 2.0 3.2 -0.9
N 2.3 1.6 -1.6
H -0.3 0.6 -0.2
H -0.0 3.1 0.4
H 1.3 2.2 1.2
H 3.2 1.3 -1.8

Transition state (Å), 0.45 eV above it:
B 0.3 -1.7 -0.4
C 0.8 -1.6 1.2
C -0.6 -1.2 1.4
N -1.6 -1.5 2.2
N -2.7 -1.1 1.5
C -2.5 -0.7 0.3
C -1.1 -0.7 0.1
H -0.1 -2.8 -0.8
H 1.1 -2.4 1.7
H 1.5 -0.7 1.3
H -3.6 -1.2 2.0
H -3.3 -0.4 -0.3
S 1.4 -1.0 -1.8
C 1.4 0.7 -1.5
N 0.4 1.3 -0.9
C 0.6 2.6 -0.3
S 2.1 3.1 -1.3
N 2.4 1.5 -1.8
H -0.5 0.4 -0.4
H -0.2 3.3 -0.6
H 0.8 2.6 0.7
H 3.3 1.1 -1.6

Product (Å), at -1.36 eV:
B 0.8 -1.8 -0.4
C 0.5 -1.2 1.0
C -1.0 -1.1 1.0
N -1.7 -1.9 1.8
N -3.0 -1.6 1.6
C -3.2 -0.6 0.7
C -1.9 -0.3 0.3
H 0.7 -3.0 -0.6
H 0.8 -1.8 1.8
H 0.9 -0.2 1.1
H -3.7 -2.1 2.1
H -4.1 -0.3 0.4
S 1.5 -1.0 -1.8
C 1.7 0.7 -1.4
N 0.8 1.4 -0.9
C 1.2 2.7 -0.5
S 2.9 2.9 -1.3
N 2.9 1.3 -1.7
H -1.6 0.5 -0.4
H 0.6 3.5 -0.9
H 1.3 2.8 0.5
H 3.7 0.8 -1.3

Changing bonds at start, saddle and product (Å; atoms numbered as listed): B1-C7 1.63, 1.75, 3.22; N15-H19 1.02, 1.27, 2.61; C7-H19 2.08, 1.38, 1.07